Calculated reactions, lowest barriers found (gas phase, no zero-point energy; reactants and products apart; closed-shell steps only; machine-learned potential)

Reactions of CSC(Cl)C(C=O)=C(C)C
- C=C(C)/C(C=O)=C/SC.Cl: ΔE = 67 ± 3 kJ/mol, barrier 156 ± 3 kJ/mol
- C=S.CC(C)/C(C=O)=C/Cl: ΔE = 120 ± 3 kJ/mol, barrier 205 ± 3 kJ/mol
- C=C(C)/C(C=O)=C\Cl.CS: ΔE = 101 ± 3 kJ/mol, barrier 216 ± 3 kJ/mol
- C=C(C)/C(C=O)=C/Cl.CS: ΔE = 105 ± 3 kJ/mol, barrier 233 ± 3 kJ/mol

Reactions of CCC(=O)C(NC)OC
- C=O.CC/C(O)=C\NC: ΔE = 107 ± 3 kJ/mol, barrier 226 ± 3 kJ/mol
- C=N.CC/C(O)=C\OC: ΔE = 140 ± 3 kJ/mol, barrier 258 ± 3 kJ/mol
- C/N=C/OC.CCC=O: ΔE = 55 ± 3 kJ/mol, barrier 361 ± 3 kJ/mol

Reactions of C=NP.NC1NC1=S
- NC1N=C1SCNP: ΔE = -110 ± 2 kJ/mol, barrier 8 ± 2 kJ/mol

Reactions of CNCSCC(F)(Cl)COC
- CNC.COCC(F)(Cl)C=S: ΔE = 120 ± 3 kJ/mol, barrier 238 ± 3 kJ/mol
- CNCS/C=C(/F)COC.Cl: ΔE = 88 ± 3 kJ/mol, barrier 248 ± 3 kJ/mol
- CNCS/C=C(\F)COC.Cl: ΔE = 87 ± 3 kJ/mol, barrier 250 ± 3 kJ/mol
- C=N.COCC(F)(Cl)CSC: ΔE = 67 ± 3 kJ/mol, barrier 361 ± 9 kJ/mol

Reactions of O=C1CC(B(O)O)CO1
- OB1O[C@@]2(O)C[C@@H]1CO2: ΔE = 74 ± 3 kJ/mol, barrier 218 ± 3 kJ/mol
- C=C(CC(=O)O)B(O)O: ΔE = 16 ± 3 kJ/mol, barrier 338 ± 3 kJ/mol
- O=CCC(C=O)B(O)O: ΔE = 64 ± 3 kJ/mol, barrier 339 ± 3 kJ/mol
- O=C=CC(CO)B(O)O: ΔE = 128 ± 3 kJ/mol, barrier 355 ± 3 kJ/mol

Reactions of O=CC1C=CCNC1=O
- O=C1NC=C[C@@H]2[C@H](O)[C@H]12: ΔE = 42 ± 3 kJ/mol, barrier 174 ± 3 kJ/mol
- O=CC1C=CCN=C1O: ΔE = 43 ± 3 kJ/mol, barrier 184 ± 3 kJ/mol
- O=C=NC/C=C\C=C/O: ΔE = 80 ± 3 kJ/mol, barrier 230 ± 3 kJ/mol
- C=O.O=c1cccc[nH]1: ΔE = 42 ± 3 kJ/mol, barrier 241 ± 3 kJ/mol
- O=C=NCC/C=C/C=O: ΔE = 44 ± 3 kJ/mol, barrier 362 ± 3 kJ/mol
- N=C/C=C\C(C=O)C=O: ΔE = 135 ± 3 kJ/mol, barrier 367 ± 3 kJ/mol

Reactions of C=C(C)OC(=C)/C(C)=C\N
- C=C=C(C)C(N)CC(C)=O: ΔE = -1 ± 3 kJ/mol, barrier 182 ± 3 kJ/mol
- C=C(C)O.C=C=C(C)C=N: ΔE = 108 ± 3 kJ/mol, barrier 203 ± 3 kJ/mol
- C#CC.CC(=O)/C(C)=C\N: ΔE = 50 ± 3 kJ/mol, barrier 229 ± 3 kJ/mol

Reactions of CC[S+]1[BH-](S)C1(C)CC
- CCSB(S)C(C)CC: ΔE = -96 ± 3 kJ/mol, barrier 147 ± 3 kJ/mol
- C=C(CC)[BH-](S)[SH+]CC: ΔE = 81 ± 3 kJ/mol, barrier 218 ± 3 kJ/mol

Reactions of O=C1CC([N+](=O)[O-])CO1
- O=C1C=CCO1.O=NO: ΔE = 54 ± 3 kJ/mol, barrier 185 ± 3 kJ/mol
- O=C1CC=CO1.O=NO: ΔE = 64 ± 3 kJ/mol, barrier 220 ± 3 kJ/mol
- C=O.O=C1CC=[N+]([O-])O1: ΔE = 153 ± 3 kJ/mol, barrier 259 ± 3 kJ/mol
- O=NOC1COC(=O)C1: ΔE = 2 ± 3 kJ/mol, barrier 266 ± 3 kJ/mol
- O=C1C/C(=[N+](\[O-])O)CO1: ΔE = 49 ± 3 kJ/mol, barrier 273 ± 3 kJ/mol
- O=C1C/C(=[N+](/[O-])O)CO1: ΔE = 48 ± 3 kJ/mol, barrier 276 ± 3 kJ/mol
- C=O.O=C=C/C=[N+](/[O-])O: ΔE = 252 ± 3 kJ/mol, barrier 336 ± 3 kJ/mol

Reactions of C=C=NOCN
- CC#N.NC=O: ΔE = -291 ± 2 kJ/mol, barrier 96 ± 2 kJ/mol
- C=CN=O.C=N: ΔE = 84 ± 2 kJ/mol, barrier 229 ± 2 kJ/mol

Reactions of CO/C(=C(\S)Cl)C(N)S
- CO/C(=C(\S)Cl)C([NH3+])[S-]: ΔE = 77 ± 3 kJ/mol, barrier 122 ± 3 kJ/mol
- CO/C(=C\N)C(=S)Cl.S: ΔE = 10 ± 3 kJ/mol, barrier 170 ± 3 kJ/mol
- CO/C(=C/N)C(=S)Cl.S: ΔE = 22 ± 3 kJ/mol, barrier 182 ± 3 kJ/mol
- CO[C@@]1([C@H](S)Cl)S[C@@H]1N: ΔE = -17 ± 3 kJ/mol, barrier 198 ± 3 kJ/mol
- COC(=C=S)C(N)S.Cl: ΔE = 83 ± 3 kJ/mol, barrier 237 ± 3 kJ/mol

Reactions of C=C(N)[C@@H](CO)[C@H](C)N
- C/C(N)=C/C(C)N.C=O: ΔE = 71 ± 3 kJ/mol, barrier 139 ± 3 kJ/mol
- C[C@@H]1N[C@@](C)(N)[C@H]1CO: ΔE = 22 ± 3 kJ/mol, barrier 251 ± 3 kJ/mol
- [CH-]=C([NH3+])[C@@H](CO)[C@H](C)N: ΔE = 305 ± 3 kJ/mol, barrier 330 ± 3 kJ/mol
- C[C@H](N)[C@@H]1COC[C@H]1N: ΔE = -7 ± 3 kJ/mol, barrier 365 ± 3 kJ/mol
- C=C(N)CC(C)N.C=O: ΔE = 83 ± 3 kJ/mol, barrier 392 ± 3 kJ/mol